Lowest calculated barriers found (electronic energies, gas phase; products apart; closed-shell steps only; from a machine-learned potential, ±0.4 kcal/mol)

From B1CC=NC1

| product | barrier (kcal/mol) | reaction energy (kcal/mol) | kind |
|---|---|---|---|
| B/C=N\C=C | 33.7 | 27.7 |  |
| B/C=C\N=C | 42.6 | 23.0 |  |
| [C-]#[N+]CBC | 74.3 | 11.7 |  |

From CCC([SiH3])NN

| product | barrier (kcal/mol) | reaction energy (kcal/mol) | kind |
|---|---|---|---|
| CCC=N.N[SiH3] | 42.6 | -28.0 |  |
| CCC([SiH2-])[NH2+]N | 53.8 | 43.8 | [1,3] hydrogen shift |
| CCC(=N)[SiH3].N | 65.5 | -14.2 | loss of ammonia |
| C/C=C/[SiH3].NN | 67.3 | 14.7 |  |
| CCC[SiH2]NN | 68.6 | -26.8 |  |
| CCC1[SiH2]N1N.[H][H] | 72.7 | 35.4 | loss of hydrogen |
| CC.N/N=C\[SiH3] | 99.6 | 9.9 | loss of ethane |
| CCC[SiH3].N=N | 107.4 | 12.7 |  |

From CC(N)(O)CNO

| product | barrier (kcal/mol) | reaction energy (kcal/mol) | kind |
|---|---|---|---|
| CC(=O)CNO.N | 39.1 | 9.8 | loss of ammonia |
| C=C(N)CNO.O | 51.3 | 18.4 | loss of water |
| C/C(N)=C/NO.O | 55.0 | 14.8 | loss of water |
| CC(=N)CNO.O | 59.3 | 12.8 | loss of water |
| CC(N)(O)C=N.O | 59.9 | -26.3 | loss of water |
| C=C(O)CNO.N | 74.6 | 20.5 | loss of ammonia |
| CC(N)=O.CNO | 79.7 | 0.9 |  |

From C=CC1NC1=S

| product | barrier (kcal/mol) | reaction energy (kcal/mol) | kind |
|---|---|---|---|
| N=C1C=CCS1 | 21.5 | -44.0 | [3,3] sigmatropic shift |
| C=CCN=C=S | 43.8 | -31.8 |  |
| C=CC1N=C1S | 56.4 | 2.5 | [1,3] hydrogen shift |